Easiest reactions found, calculated (electronic energies, gas phase; reactants and products apart; closed-shell steps only; from a machine-learned potential, ±0.03 eV)

{"reactant": "CN1C=C(O)CC1C(C)(C)O", "reactions_ev": [{"product": "CN1C[C@@]2(O)C[C@@H]1C(C)(C)O2", "reaction_energy": -0.2, "barrier": 2.69}, {"product": "CC(C)=C1CC(O)=CN1C.O", "reaction_energy": 0.76, "barrier": 3.27, "type": "loss of water"}, {"product": "CC(N(C)C=C=O)C(C)(C)O", "reaction_energy": 0.88, "barrier": 3.84}]}

{"reactant": "C=C=C(N)NN.CCC/C=N/C", "reactions_ev": [{"product": "C=NC(C/C=C(/N)NN)CCC", "reaction_energy": -1.57, "barrier": 1.36, "type": "addition"}]}